Lowest calculated barriers found (gas phase, no zero-point energy; reactants and products apart; closed-shell steps only; machine-learned potential)

From N=C1ON1Cl.NC1=CCSN1
→ N=C1NSC[C@H]1[C@]1(N)ON1Cl: barrier 19.7 ± 0.8 kcal/mol, reaction energy -36.8 ± 0.8 kcal/mol  (addition)
→ N=C(N(O)Cl)N1SCC=C1N: barrier 21.5 ± 0.8 kcal/mol, reaction energy -33.3 ± 0.8 kcal/mol
→ NC1=NSC[C@H]1N[C@H]1ON1Cl: barrier 40.1 ± 0.9 kcal/mol, reaction energy -36.2 ± 0.8 kcal/mol  (addition)

From C/C=C(/C)N1C=CO1.C=CC(=O)O
→ C=C([C@H](C)[C@H](C)C(=O)O)N1C=CO1: barrier 31.0 ± 0.9 kcal/mol, reaction energy -24.6 ± 1.0 kcal/mol  (addition)

From C[C@H]1C[C@]1(N)[C@H](N)F
→ C[C@H]1C[C@]1(N)C=N.F: barrier 39.7 ± 0.6 kcal/mol, reaction energy 16.1 ± 0.6 kcal/mol  (loss of hydrogen fluoride)
→ C[C@H]1[CH-][C@]1([NH3+])[C@H](N)F: barrier 73.2 ± 0.6 kcal/mol, reaction energy 70.5 ± 0.6 kcal/mol  ([1,3] hydrogen shift)

From CCCO/C(Cl)=C(\C)CC
→ CCCC(C)(CC)C(=O)Cl: barrier 69.6 ± 0.7 kcal/mol, reaction energy -27.2 ± 0.7 kcal/mol  ([1,3] shift of a group)

From CCO[C@]1(F)[C@@H](C)C[C@H]1N
→ CCO[C@@]1(F)[CH-][NH2+]C[C@@H]1C: barrier 69.7 ± 2.1 kcal/mol, reaction energy 42.0 ± 0.7 kcal/mol  ([1,2] shift of a group)
→ C=C.C[C@H]1C[C@@H](N)[C@@]1(O)F: barrier 73.0 ± 0.7 kcal/mol, reaction energy 18.0 ± 0.7 kcal/mol  (loss of ethylene)

From BC(C)/N=N/O.N=C1C=NC1=O
→ CC(BOC1=NCC1=N)/N=N/O: barrier 35.4 ± 0.9 kcal/mol, reaction energy -55.2 ± 0.8 kcal/mol  (addition)